Computed reactions, easiest found (gas phase, no zero-point energy; reactants and products apart)

C#C[C@@]1(C)CC[C@H](Cl)C1

| product | reaction energy (kcal/mol) | barrier (kcal/mol) |
|---|---|---|
| C#CC1(C)C=CCC1.Cl | 18.6 ± 0.6 | 52.2 ± 0.6 |
| C#CC1(C)CC=CC1.Cl | 18.0 ± 0.6 | 56.5 ± 0.6 |
| C#C.CC1=CCC(Cl)C1 | 24.3 ± 0.6 | 98.4 ± 0.7 |

C/N=C(/N)Br.CC(C)=CNS

| product | reaction energy (kcal/mol) | barrier (kcal/mol) |
|---|---|---|
| CC(C)C(NS)N(C)C(=N)Br | -15.8 ± 0.8 | 35.6 ± 0.8 |
| CN(C(N)Br)C(C)(C)/C=N/S | -11.0 ± 0.8 | 48.4 ± 0.8 |
| C=C(C)[C@@H](NS)N(C)[C@@H](N)Br | -4.2 ± 0.8 | 48.5 ± 0.8 |

C=C1N=CC1(C)OC

| product | reaction energy (kcal/mol) | barrier (kcal/mol) |
|---|---|---|
| C=C=N/C=C(/C)OC | -2.7 ± 0.6 | 44.4 ± 0.6 |
| C=C1NC=C1C.C=O | 17.3 ± 0.6 | 54.6 ± 0.6 |
| CC1=N[C@@H]2CO[C@]12C | -5.5 ± 0.6 | 60.5 ± 2.1 |
| CCC1=NC=C1OC | 26.6 ± 0.6 | 85.2 ± 2.1 |

CC(S)(CO)OCC(=O)C#N

| product | reaction energy (kcal/mol) | barrier (kcal/mol) |
|---|---|---|
| C[C@@]1(CO)OC[C@@](O)(C#N)S1 | -11.9 ± 0.8 | 36.4 ± 0.8 |
| C/C(S)=C/O.N#CC(=O)CO | 11.7 ± 0.8 | 56.7 ± 0.8 |
| C#N.CC(S)(CO)OC=C=O | 35.3 ± 0.8 | 79.6 ± 0.8 |
| C.N#CC(=O)COC(=S)CO | 10.6 ± 0.8 | 91.9 ± 0.8 |
| CC(=S)OCC(=O)C#N.CO | 14.9 ± 0.8 | 96.6 ± 0.8 |